Ring opening, calculated barrier and reaction energy (gas phase, electronic energies; closed-shell steps only)

(barrier, reaction energy; kcal/mol)
- N[C@@]12C[C@]1(Cl)CS2 → [NH2+]=C1CC1(Cl)C[S-]: 49.8 ± 0.5, 40.9 ± 0.5
- CC1(PO)C=C(F)C1 → C=C(F)/C=C(\C)PO: 37.5 ± 0.6, -9.3 ± 0.6
- CCC(Br)=C=C1C=CC1O → CCC(Br)=C=C=C/C=C\O: 39.2 ± 0.7, -9.4 ± 0.7
- CN1SC2(Cl)N[SiH2]OC=C12 → C/N=C1/C=[O+][SiH2]NC1([S-])Cl: 41.4 ± 2.1, 27.1 ± 2.1
- C=C1SCN=C1Cl → C=[N+]=C(Cl)C(=C)[S-]: 60.9 ± 2.1, 57.0 ± 2.1
- CP(C)C1NO1 → CP(C)/C=[NH+]/[O-]: 39.6 ± 0.4, -11.2 ± 0.4